Calculated reaction energies (gas phase, no zero-point energy; reactants and products apart; closed-shell steps only; ±0.7 kcal/mol)

Reactions of CC1=NC(N)C=C1

| product | reaction energy (kcal/mol) | kind |
|---|---|---|
| CC1=CCC(N)=N1 | -9.3 | [1,5] hydrogen shift |
| Cc1ccc(N)[nH]1 | -12.9 | [1,5] hydrogen shift |
| CC1=CC(N)C=N1 | 7.2 | [1,5] shift of a group |
| Cc1cccn1N | 11.0 | [1,5] shift of a group |
| C=C1C=CC(N)N1 | 5.7 | [1,3] hydrogen shift |

Reactions of CN[C@H](CC=S)C[C@@H](C)S

| product | reaction energy (kcal/mol) | kind |
|---|---|---|
| CN[C@@]1(C[C@@H](C)S)CCS1 | -6.5 |  |
| CN[C@H](/C=C\S)C[C@@H](C)S | -0.7 | [1,3] hydrogen shift |
| CC(S)/C=C/CC=S.CN | 18.0 | loss of methylamine |

Reactions of C#CSCCC.COC(C)C#N

| product | reaction energy (kcal/mol) | kind |
|---|---|---|
| CCCS[C]CCC(C#N)OC | 7.6 | addition |
| CCCS/C(C)=C/OC(C)C#N | -42.4 |  |

Reactions of C=N[C@H](NC)[C@@H](C)C#CC

| product | reaction energy (kcal/mol) | kind |
|---|---|---|
| C=N/C=N\C.CC=C=CC | 18.2 |  |
| C=N.CC#C/C(C)=C/NC | 15.9 |  |
| CN/C(C)=C1/CN=CC1C | -34.4 |  |